Loss of carbon monoxide, calculated barrier and reaction energy (gas phase, electronic energies; products apart; closed-shell steps only; ±3 kJ/mol)

barrier, reaction energy in kJ/mol
- C=C1OBC(=O)OC1O → C=C1OBOC1O.[C-]#[O+]: 81, -105
- O=C=C(O)OC(F)CO → O[C@@H]1OC[C@H](F)O1.[C-]#[O+]: 194, -161
- C=N/C(OC=O)=C(/C)OC → C=N/C(O)=C(/C)OC.[C-]#[O+]: 266, 43
- O=C1CC[SiH]1O → C=C[SiH2]O.[C-]#[O+]: 290, 23
- C=C(C=O)C(C)(C)N(C)C → C=CC(C)(C)N(C)C.[C-]#[O+]: 378, 13
- C=CCC(C(=O)O)C(=O)O → C=CCC(O)C(=O)O.[C-]#[O+]: 448, 89